Loss of hydrogen chloride: 10 computed examples (gas phase, electronic energies; products apart; closed-shell steps only; ±0.6 kcal/mol)

(barrier, reaction energy; kcal/mol)
C/N=C(/O)CCl>>C=NC(=C)O.Cl  60.2  +22.7
CC(C)C(Cl)(CN)CCl>>CC(C)/C(=C\N)CCl.Cl  51.0  +16.1
CO/C(=C\C(N)Cl)C(F)=C=S>>CO/C(=C\C=N)C(F)=C=S.Cl  23.6  +14.8
CO[C@@H](Cl)[C@H](F)C(=O)Cl>>COC(Cl)C(F)=C=O.Cl  57.1  +38.5
CC[C@@H](F)[C@](F)(Br)[C@@H](C)Cl>>C=C[C@@](F)(Br)[C@H](F)CC.Cl  59.5  +21.5
ClCC1=NNCC1>>C=C1CCN=N1.Cl  39.9  +19.0
CCC#C/C(Cl)=C\F>>CC=C=C=C=CF.Cl  70.6  +34.1
CCC(O)(Cl)COC>>CC/C(O)=C\OC.Cl  42.7  +22.8
CC(=N)C(C)Cl>>C=CC(C)=N.Cl  57.1  +17.7
CC(C)C(Cl)(CN)CCl>>CC(C)/C(=C\Cl)CN.Cl  53.4  +20.9